Lowest calculated barriers found (gas phase, electronic energies; reactants and products apart)

product, barrier, reaction energy (eV)

Start: Br[C@@]12C[C@@H]1O2.FCOC1=CN1
FCOC12[CH-][NH+]1C1(Br)CC1O2	1.32 ± 0.03	-2.99 ± 0.03

* * *

Start: CC(C)N(O)C#CF
CC(C)[N+]([O-])=C=CF	1.59 ± 0.03	-0.66 ± 0.02
C=CC.ON=C=CF	1.75 ± 0.02	-0.17 ± 0.02
C[C@@H]1C[C@H](F)[C]N1O	1.77 ± 0.03	-1.41 ± 0.02
CC(C)N=C=C(O)F	2.00 ± 0.02	-2.56 ± 0.02
C#CF.CC(C)N=O	3.64 ± 0.09	0.66 ± 0.02

* * *

Start: BC(C)O
[BH3-]CC=[OH+]	0.93 ± 0.01	0.64 ± 0.01
BC=C.O	2.70 ± 0.01	0.27 ± 0.01